Calculated reactions, lowest barriers found (gas phase, no zero-point energy; reactants and products apart; closed-shell steps only; machine-learned potential)

reaction, reaction energy, barrier (kJ/mol)
C=NOC1=N[C@@H]2C[C@@]1(C)C2 -> C#N.C[C@@]12C[C@@H](C1)NC2=O | -202 ± 3 | 92 ± 3
C=NOC1=N[C@@H]2C[C@@]1(C)C2 -> C=NOC1=C(C)CC2CN12 | 5 ± 3 | 173 ± 9
C=CC(C)(O)/C(=C/O)CC -> CC[C@]1(C=O)[C@@H](C)[C@]1(C)O | -23 ± 2 | 228 ± 2
C=CC(C)(O)/C(=C/O)CC -> C=CC(=C)/C(=C/O)CC.O | 36 ± 2 | 262 ± 2
C=CC(C)(O)/C(=C/O)CC -> C/C=C1\[C@H](O)CC[C@@]1(C)O | -81 ± 2 | 275 ± 9
C=CC(C)(O)/C(=C/O)CC -> C=C=C(C)/C(=C/O)CC.O | 79 ± 2 | 299 ± 2
C=CC(C)(O)/C(=C/O)CC -> C=CC(C)=O.CC/C=C\O | 33 ± 2 | 333 ± 2
C=CC(C)(O)/C(=C/O)CC -> C.C=CC(=O)/C(=C/O)CC | 1 ± 2 | 339 ± 2
C=CC(C)(O)/C(=C/O)CC -> C=C.CC/C(=C\O)C(C)=O | 17 ± 2 | 341 ± 2
C=C(OC#N)C1CC1 -> C#CC1CC1.N=C=O | 26 ± 2 | 178 ± 2
C=C(OC#N)C1CC1 -> C=C=C1CC1.N=C=O | 64 ± 2 | 220 ± 2
C=C(OC#N)C1CC1 -> C#CC1CC1.N#CO | 129 ± 2 | 224 ± 2
C=C(OC#N)C1CC1 -> C=C=CCCN=C=O | -80 ± 2 | 243 ± 2
C=C(OC#N)C1CC1 -> C=C/C=C(\C)OC#N | -38 ± 2 | 267 ± 9
N=C1N[SiH2]C1F -> F[SiH2]NC1=CN1 | 43 ± 2 | 162 ± 2
N=C1N[SiH2]C1F -> N#CC(F)[SiH2]N | -45 ± 2 | 289 ± 2
N=C1N[SiH2]C1F -> N[C@]12N[Si@H]1[C@H]2F | 88 ± 2 | 293 ± 2
N=C1N[SiH2]C1F -> [NH-]C1=C(F)[SiH2][NH2+]1 | 180 ± 2 | 343 ± 2
N=C1N[SiH2]C1F -> N#CN[SiH2]CF | -20 ± 2 | 372 ± 2
C#CC(N)(C=C)OC[SiH3] -> C=C=C(N)C=C.O=C[SiH3] | 26 ± 3 | 158 ± 3
C#CC(N)(C=C)OC[SiH3] -> C#C/C(N)=C/C.O=C[SiH3] | 22 ± 3 | 163 ± 3
C#CC(N)(C=C)OC[SiH3] -> C=CC1(N)OC[SiH2]C1=C | -168 ± 3 | 192 ± 3
C#CC(N)(C=C)OC[SiH3] -> C#CC(=N)C=C.OC[SiH3] | 38 ± 3 | 195 ± 3
C#CC(N)(C=C)OC[SiH3] -> [SiH3]COC12C=CC[C-]1[NH2+]2 | 106 ± 3 | 318 ± 3
N/C(=C/Cl)CS -> NC1(CCl)CS1 | -5 ± 2 | 175 ± 2
N/C(=C/Cl)CS -> N=C=CCl.[CH2-][SH2+] | 422 ± 2 | 415 ± 2
O=C1C2=C1CCC2 -> O=C1C2=CCC=C12.[H][H] | 227 ± 1 | 310 ± 1
O=C1C2=C1CCC2 -> OC1=C2CCC=C12 | 142 ± 1 | 374 ± 1
Clc1ccc(-c2cnc[nH]2)cc1 -> Clc1ccc(C2=NCN=C2)cc1 | 59 ± 4 | 209 ± 4
Clc1ccc(-c2cnc[nH]2)cc1 -> ClC1=C[C@H]2C(=C3NC=N[C@@H]32)C=C1 | 327 ± 4 | 335 ± 4
C=C1NC[C@H](O)O[C@H]1CS -> C[C@]12NC[C@H](O)O[C@H]1CS2 | -22 ± 3 | 107 ± 3
C=C1NC[C@H](O)O[C@H]1CS -> C=C(NCC=O)C(O)CS | 27 ± 3 | 196 ± 3
C=C1NC[C@H](O)O[C@H]1CS -> C=C(/C=C/S)NCC(O)O | 10 ± 3 | 281 ± 3
C=C1NC[C@H](O)O[C@H]1CS -> C/C(=C\CS)NCC(=O)O | -77 ± 3 | 285 ± 3
C=C1NC[C@H](O)O[C@H]1CS -> C=C1NCC(O)OC1=C.S | 69 ± 3 | 325 ± 3
Cc1cnc[nH]1 -> CC1=NCN=C1 | 57 ± 2 | 211 ± 2
Cc1cnc[nH]1 -> CC1C=NC=N1 | 73 ± 2 | 215 ± 2
Cc1cnc[nH]1 -> [CH]/N=C\C(C)=N | 257 ± 2 | 276 ± 2
Cc1cnc[nH]1 -> C=C1C=NCN1 | 101 ± 2 | 403 ± 2
Cc1cnc[nH]1 -> C=C=C/N=C\N | 201 ± 2 | 428 ± 2
Cc1cnc[nH]1 -> C=C1C=NC=N1.[H][H] | 210 ± 2 | 428 ± 2
Cc1cnc[nH]1 -> CC=C=NC=N | 184 ± 2 | 436 ± 2
CN1NC1O.CNN=C=C=S -> CN[NH+]=C=C([S-])OC1NN1C | -8 ± 3 | 141 ± 3
CC#CC(O)(OS)C(=O)CC -> CC#CC(=O)C(=O)CC.OS | 52 ± 3 | 189 ± 3
CC#CC(O)(OS)C(=O)CC -> C=C=C=C(O)C(=O)CC.OS | 91 ± 3 | 260 ± 3
CC#CC(O)(OS)C(=O)CC -> CC=C=C(O)OS.CC=C=O | 151 ± 3 | 298 ± 3
CC#CC(O)(OS)C(=O)CC -> C#CC.CCC(=O)C(=O)OS | 31 ± 3 | 305 ± 3